Lowest calculated barriers found (gas phase, electronic energies; reactants and products apart; ±0.9 kcal/mol)

# CC(=O)CCC(=O)Cl.Cl

| product | barrier (kcal/mol) | reaction energy (kcal/mol) |
|---|---|---|
| CC(O)(Cl)CCC(=O)Cl | 25.7 | -7.0 |
| CC(=O)Cl.CCC(=O)Cl | 55.6 | 0.1 |
| C.O=C(Cl)CCC(=O)Cl | 56.8 | -0.8 |

---

# CC(=O)CCC(=O)Cl.c1c[nH]cn1

| product | barrier (kcal/mol) | reaction energy (kcal/mol) |
|---|---|---|
| CC(=O)CC[C@@]1(Cl)O[C@H]2N=C[C@@H]1N2 | 30.6 | 18.5 |
| CC(=O)C/C=C(\Cl)OC1CN=CN1 | 47.8 | 23.3 |
| CC(O)(CCC(=O)Cl)n1ccnc1 | 52.6 | -9.7 |
| CC(=O)CCC(O)(Cl)n1ccnc1 | 57.4 | -3.1 |